Isomers by computed energy, kcal/mol (gas phase, no zero-point energy; best shapes found; from a machine-learned potential, ±0.8 kcal/mol)

isomer,energy
C/N=C(C)/C=C/C(C)[SiH](Cl)Cl,0.0
CC1=CC[C@@](C)(Cl)[Si@H](Cl)N1C,0.5
C/C(=C/C=C(\C)Cl)N(C)[SiH2]Cl,25.1
C/N=C(C)/C=C/C(C)(Cl)[SiH2]Cl,38.7
CC1=C[C@@H]([C@](C)(Cl)[SiH2]Cl)N1C,51.3
CNC(C)=C=CC(C)(Cl)[SiH2]Cl,56.7